[1,3] hydrogen shift, calculated (gas phase, no zero-point energy; closed-shell steps only)

barrier in kcal/mol
CC=C=C(S)N(C)OC>>CC=C=C([S-])[NH+](C)OC  27 ± 1
N=COC/C(S)=N\C#CCP>>N=COCC(=S)NC#CCP  29 ± 1
CC(Br)=C=NC#C/N=C(\N)O>>CC(Br)=C=NC#CNC(N)=O  33 ± 1
C=N[C@H](S)[C@@](C)(P)PC>>C=[NH+][C@H]([S-])[C@@](C)(P)PC  33 ± 1
O=C(NO)C1CC1>>O/N=C(/O)C1CC1  47 ± 1
CC1CNC(F)=C1NS>>C[C@H]1C[NH+]=C(F)[C@H]1N[S-]  48 ± 1
O[C@H]1OCOC[C@H]1N=S>>OC1OCOC/C1=N\S  55 ± 2
C=C(O)C#CSOCC>>CCOSC#CC(C)=O  57 ± 1
CC/C(N)=N/C=C/S>>CC/C(N)=N/CC=S  57 ± 1
CN/C(=C/S)C(C)C>>C/N=C(/CS)C(C)C  58 ± 1
NCN1PCCC=C1N>>[NH-]C1=CCCP[NH+]1CN  59 ± 1
C=C(O/C=C/S)C(C)CCC>>C=C(OCC=S)C(C)CCC  60 ± 1
C=C(NC)C(CC)CC>>CCC(CC)/C(C)=N\C  62 ± 1
CCCC/C(C)=C(/C)O>>CCCCC(C)C(C)=O  63 ± 1
CC(C)(/C=C/N)N=O>>CC(C)(CC=N)N=O  63 ± 1
CC/C(N)=N/C=C/S>>C/C=C(\N)N/C=C/S  64 ± 1
NN1CC=C1C(=O)CCl>>NN1CC=C1/C(O)=C\Cl  65 ± 1
C=C(NC)C1(C)CN1C>>C/N=C(/C)C1(C)CN1C  66 ± 1
C[C@H](CC#CBr)[C@@H]1CN1N>>CC(CC#CBr)[C-]1CN1[NH3+]  67 ± 1
CCN(C)[C@H]1C[C@]1(C)O>>CC[NH+](C)C1[CH-]C1(C)O  68 ± 1
CC(C)C(Cl)NN>>CC(C)[C-](Cl)N[NH3+]  69 ± 1
CCC(CN)CNC>>CC[C-](C[NH3+])CNC  69 ± 1
CSC(=O)C(C)S>>CS/C(O)=C(/C)S  70 ± 1
O=C1[SiH2]OC2=C(Br)SC12Cl>>OC1=[SiH]OC2=C(Br)SC12Cl  73 ± 1
CC1=N[C@H](C)[C@]1(C)Br>>C=C1N[C@H](C)[C@]1(C)Br  78 ± 1